[R]C1CC(=O)N1: computed barriers against R (gas phase, no zero-point energy; closed-shell steps only; lowest routes found; machine-learned potential)

R = phenoxy: O=C1CC(Oc2ccccc2)N1 → N=C(CC=O)Oc1ccccc1

| R | barrier (kcal/mol) | reaction energy (kcal/mol) |
|---|---|---|
| dimethylamino | 83 ± 1 | 2 ± 1 |
| cyano | 86 ± 2 | 11 ± 1 |
| phenoxy | 97 ± 1 | 4 ± 1 |
| 4-methylphenyl | 99 ± 1 | 9 ± 1 |
| 2-furyl | 99 ± 1 | 8 ± 1 |